Calculated reactions, lowest barriers found (electronic energies, gas phase; reactants and products apart; machine-learned potential)

Reactions of C/C(F)=C/CO.O[C@@H]1NC[C@@H]1P

| product | barrier (kcal/mol) | reaction energy (kcal/mol) |
|---|---|---|
| C[C-](F)C(CO)[NH+]1CC(P)C1O | 49.6 ± 0.9 | 44.8 ± 0.9 |
| C[C@@H](F)[C@H](CO)O[C@@H]1NC[C@@H]1P | 59.6 ± 0.8 | -16.8 ± 0.8 |

Reactions of C=C[C@@H]1S[C@H]1[C@H](C)SS

| product | barrier (kcal/mol) | reaction energy (kcal/mol) |
|---|---|---|
| C[C@H](SS)[C@H]1C=CCS1 | 48.9 ± 0.6 | -13.2 ± 0.6 |
| C/C=C\C(=S)C(C)SS | 60.8 ± 2.1 | -0.4 ± 0.6 |
| C=CC(S)/C=C(/C)SS | 63.9 ± 0.6 | 6.0 ± 0.6 |
| C[C@@H]1SSCC[C@@H]2S[C@@H]12 | 65.9 ± 0.7 | -18.2 ± 0.6 |

Reactions of SNC1OCN=C2CN1O2

| product | barrier (kcal/mol) | reaction energy (kcal/mol) |
|---|---|---|
| C=NC(NS)OCN=C=O | 19.3 ± 0.8 | -82.6 ± 0.7 |
| [O-]N1CC#[N+]COC1NS | 20.9 ± 0.7 | 0.6 ± 2.2 |

Reactions of C#CC/C=C/CS

| product | barrier (kcal/mol) | reaction energy (kcal/mol) |
|---|---|---|
| C=C1CC1/C=C/S | 54.6 ± 0.5 | 3.6 ± 0.5 |
| SCC1C=CC=C1 | 69.2 ± 0.5 | -32.6 ± 0.5 |
| C#CCS.C=C=C | 71.5 ± 0.5 | 38.2 ± 0.5 |
| SC/C=C/C1C=C1 | 72.3 ± 0.5 | 18.4 ± 0.5 |